Calculated reaction energies (gas phase, no zero-point energy; relative to separate molecules; closed-shell steps only)

reaction, reaction energy (kcal/mol)
Nc1nc(=O)[nH]cc1C(F)F>>Nc1[nH]c(=O)ncc1C(F)F,6.4 ± 0.8
CCC1=C(C(C)P)CN1>>C=C(C(=N)CC)C(C)P,-17.3 ± 0.6
CCC1=C(C(C)P)CN1>>C/C=C1/CNC1(P)CC,-0.4 ± 0.6
CCC1=C(C(C)P)CN1>>CC[C@H]1NC[C@]12P[C@@H]2C,-1.1 ± 0.6
CCC1=C(C(C)P)CN1>>C/C=C1\[NH2+]C[C-]1C(C)P,50.2 ± 0.6
C=C1C=CCO1.NC1C=CON1>>C=C1OC=C[C@H]1[C@H]1CON[C@@H]1N,-19.5 ± 0.8
C=C1C=CCO1.NC1C=CON1>>N[C@H]1NO[C@@H]2CC3=C[C@H](CO3)[C@H]12,6.7 ± 0.8
C=C1C=CCO1.NC1C=CON1>>C=C1C[C@H]([C@H]2C=C(N)NO2)CO1,-22.4 ± 0.8
C=C1C=CCO1.NC1C=CON1>>C[C@]1(N2OC=C[C@H]2N)C=CCO1,-19.7 ± 0.8
C=C1C=CCO1.NC1C=CON1>>CC1=C[C@H](C2=C[C@H](N)NO2)CO1,-26.1 ± 0.8
CC1OC(=C=S)SC1=O>>C/C=C(\[O-])SC(=O)C#[S+],40.6 ± 2.1
CC1OC(=C=S)SC1=O>>C[C@H]1O[C@@]2(SC2=S)C1=O,12.8 ± 0.6
CC1OC(=C=S)SC1=O>>C/C=C(/[O-])SC(=O)C#[S+],43.0 ± 2.1
CC1OC(=C=S)SC1=O>>C=CC(=O)SC(=O)C=S,-3.7 ± 0.7
CC1OC(=C=S)SC1=O>>Cc1oc(C=S)[s+]c1[O-],-3.8 ± 0.6
CC1OC(=C=S)SC1=O>>CC(=C=O)OC(S)=C=S,37.2 ± 0.7
CC1OC(=C=S)SC1=O>>CC1=C(O)SC(=C=S)O1,20.0 ± 0.6